Ring closure (ring of 4), calculated barrier (gas phase, no zero-point energy)

barrier in kcal/mol
CC/C=C/C(C)=N/C>>CCC1C=C(C)N1C  44.6 ± 0.6
C=NN=C=C(SC)C(C)OC>>COC(C)/C(SC)=C1/CN=N1  38.1 ± 0.8
C/C=C(C=O)/C=C/CN>>C[C@H]1C(C=O)=C[C@@H]1CN  40.2 ± 0.6
C=CC=C=C(C)C1CC1>>C/C(=C1/C=CC1)C1CC1  39.3 ± 0.4
C=C=C(O)C(Br)=C(C)C>>C=C1C(O)=C(Br)C1(C)C  30.5 ± 0.6
C/C=C(C)\C(=C\C)CCN>>CC1=C(CCN)[C@H](C)[C@@H]1C  43.6 ± 0.7